Isomers, calculated energies in kcal/mol (gas phase, electronic energies; best shapes found; machine-learned potential, ±0.5 kcal/mol)

C#CCN(C)/C=C/C(=O)OC < C=C=CC(/C=N\C)C(=O)OC < C/N=C\C(C(=O)OC)C1=CC1
0, 1, 21

CCC1(C)PCOS1 < C=PC(C)(CC)SO < C=PC(C)(CC)[SH]=O < C=C(CC)PCOS
0, 7, 20, 23

C[C@H](F)[C@@H](O)C=O < O=CCC(F)CO < O=CC(F)CCO < O[C@@H]1[C@@H](F)C[C@H]1O ≈ OC(O)[C@H]1C[C@@H]1F
0, 3, 6, 14, 14

NC1OCCP1S < C[C@H]1O[C@@H](N)PS1 < C=COC(N)PS < C=COPC(N)S
0, 3, 23, 24